Loss of ethanol, calculated barrier (gas phase, electronic energies; closed-shell steps only; ±0.6 kcal/mol)

barrier in kcal/mol
CCOC(S)(CN)CCF → CCO.NCC(=S)CCF: 37.7
CCOC(N)C1=C(O)C1 → CCO.N/C=C1C=C\1O: 62.5
CCOC(N)C1=C(O)C1 → CCO.N/C=C1/CC1=O: 28.1
C[Si](O)(C=O)CCO → CCO.C[Si](=O)C=O: 74.9
CCO/C(S)=C/ON → CCO.NOC=C=S: 39.7